[R]C=CO with phosphine: computed barriers against R (gas phase, no zero-point energy; relative to separate molecules; closed-shell steps only; lowest routes found; from a machine-learned potential, ±0.5 kcal/mol)

R = 2-hydroxyethyl: O/C=C/CCO.P → OCC/C=C/OP.[H][H]

barrier, kcal/mol
O/C=C/C(F)(F)F.P → FC(F)(F)/C=C/OP.[H][H]: 72
CC(C)/C=C/O.P → CC(C)/C=C/OP.[H][H]: 69
O/C=C/CO.P → OC/C=C/OP.[H][H]: 72
C=CO.P → C=COP.[H][H]: 71
O/C=C/S.P → PO/C=C/S.[H][H]: 71
N#CC/C=C/O.P → N#CC/C=C/OP.[H][H]: 70
O/C=C/CCO.P → OCC/C=C/OP.[H][H]: 71
CS/C=C/O.P → CS/C=C/OP.[H][H]: 71